Computed reactions and barriers (electronic energies, gas phase; products apart; closed-shell steps only; machine-learned potential)

C1OC([O:3][NH:2][CH3:1])CS1>>C1OC([OH:3])CS1.[CH2:1]=[NH:2]
broken C1-H4, N2-O3; formed O3-H4
barrier 244 ± 2 kJ/mol, ΔE = -73 ± 2 kJ/mol

C[NH:1][O:2][CH:3]1CSCO1>>C[NH+:1]([O-:2])[CH:3]1CSCO1
broken O2-C3; formed N1-C3
barrier 264 ± 9 kJ/mol, ΔE = 69 ± 2 kJ/mol

CNO[CH:1]1[CH2:2]SC[O:3]1>>CNO/[CH:1]=[CH:2]/SC[OH:3]
broken C1-O3, C2-H4; formed O3-H4
barrier 290 ± 2 kJ/mol, ΔE = 66 ± 2 kJ/mol